Calculated barriers for different R in [R]c1ccco1 with cyclopentadiene ([4+2] cycloaddition) (gas phase, electronic energies; relative to separate molecules; lowest routes found; ±0.6 kcal/mol)

R = mercapto: C1=CCC=C1.Sc1ccco1 → S[C@]12C=C[C@H](O1)[C@H]1C=CC[C@H]12

| R | barrier (kcal/mol) | reaction energy (kcal/mol) |
|---|---|---|
| mercapto | 20.9 | -11.4 |
| 2-hydroxyethyl | 23.9 | -11.5 |
| bromo | 19.5 | -14.4 |
| oxiranyl | 21.4 | -10.6 |
| methoxy | 22.2 | -14.1 |